Computed reactions, easiest found (gas phase, no zero-point energy; reactants and products apart; closed-shell steps only; machine-learned potential, ±0.8 kcal/mol)

product, barrier, reaction energy (kcal/mol)

Start: CC(=O)OC(=O)CC(=O)O.NO
CC(=O)OC(O)(CC(=O)O)NO	27	-10  (addition)

* * *

Start: CC(=O)OC(=O)CCO.NO
CC(O)(ON)OC(=O)CCO	44	-11  (addition)

* * *

Start: CC(=O)OC(=O)CCN.NO
CC(=O)OC(O)(CCN)NO	30	-10  (addition)
CC(O)(NO)OC(=O)CCN	32	-11  (addition)
C.NCCC(=O)OC(=O)[NH2+][O-]	57	+32
CC(=O)OC(=O)ON.CCN	80	-1

* * *

Start: CC(=O)OC(=O)Cc1ccc(F)cc1.NO
CC(=O)O.O=C(Cc1ccc(F)cc1)NO	24	-13

* * *

Start: CC(=O)OC(=O)C[SiH3].NO
CC(=O)O.O=C(C[SiH3])NO	8	-14
CC(O)(NO)OC(=O)C[SiH3]	26	-14  (addition)
CC(=O)O.NOC(=O)C[SiH3]	33	-14

* * *

Start: C#CCC(=O)OC(C)=O.NO
C#CCC(O)(NO)OC(C)=O	23	-14  (addition)
C=C(CC(=O)OC(C)=O)ON	50	-34  (addition)
CC(=O)OC(=O)C/C=C/ON	52	-31  (addition)

* * *

Start: CC(=O)OC(=O)CN(C)C.NO
CC(=O)OC(O)(CN(C)C)NO	27	-9  (addition)
CN(C)CC(=O)OC(C)(O)NO	28	-10  (addition)
C.CN(C)CC(=O)OC(=O)NO	75	-4
C.CN(C)CC(=O)OC(=O)ON	81	-2

* * *

Start: CC(=O)OC(=O)CCC#N.NO
CC(=O)OC(O)(CCC#N)NO	26	-12  (addition)
CC(O)(NO)OC(=O)CCC#N	31	-10  (addition)
CC(=O)O.N#CCCC(=O)ON	35	-14

* * *

Start: CC(=O)OC(=O)Cc1ccc(C#N)cc1.NO
CC(=O)NO.N#Cc1ccc(CC(=O)O)cc1	8	-13
CC(=O)OC(O)(Cc1ccc(C#N)cc1)NO	26	-14  (addition)

* * *

Start: CSCC(=O)OC(C)=O.c1c[nH]cn1
CS/C=C(/OC(C)=O)OC1CN=CN1	42	+18  (addition)
C=C(OC(=O)CSC)OC1CN=CN1	48	+24  (addition)
CSCC(=O)O[C@@](C)(O)[C@@H]1C=NC=N1	49	+5  (addition)
CSCC(O)(OC(C)=O)n1ccnc1	54	-8  (addition)

* * *

Start: CC(=O)OC(=O)CC(F)(F)F.c1c[nH]cn1
CC(=O)O[C@@]1(CC(F)(F)F)O[C@@H]2N=C[C@H]1N2	30	+16  ([4+2] cycloaddition)
C[C@@](O)(OC(=O)CC(F)(F)F)[C@H]1C=NC=N1	43	+4  (addition)
CC(=O)O[C@@](O)(CC(F)(F)F)[C@H]1C=NC=N1	46	+5  (addition)
O=C(CC1N=CCN1)OC(=O)CC(F)(F)F	64	+5  (addition)

* * *

Start: CC(=O)OC(=O)CS(C)(=O)=O.c1c[nH]cn1
CC(=O)OC(=O)[C@@H]([C@H]1CN=CN1)S(C)(=O)=O	42	-2  (addition)
CC(=O)O[C@@](O)(CS(C)(=O)=O)[C@H]1C=NC=N1	47	+4  (addition)